Lowest calculated barriers found (gas phase, no zero-point energy; products apart; closed-shell steps only; machine-learned potential)

product, barrier, reaction energy (kJ/mol)

CCC(=S)C(N)N=N
CC/C(S)=C/N.N#N	32 ± 2	-226 ± 2  (loss of nitrogen)
CC/C(S)=C(\N)N=N	245 ± 2	-20 ± 2  ([1,3] hydrogen shift)
CC=C=S.N/C=N\N	265 ± 2	67 ± 2
C/C=C(/S)C(N)N=N	274 ± 2	20 ± 2  ([1,3] hydrogen shift)
C=C(CC)[SiH](C)C
CCC1C[Si]1(C)C	305 ± 9	39 ± 2
C[SiH](C)C1(C)CC1	334 ± 9	21 ± 2
C=CCC.C=[SiH]C	378 ± 2	221 ± 2
C=N/C=C1/CC1C
C=C1C=NCC1C	172 ± 2	-163 ± 2  ([1,5] shift of a group)
C[C@H](C=S)[C@](C)(Br)[SiH2][SiH3]
C[C@@H]([C@H](C)C=S)[Si@@H]([SiH3])Br	177 ± 3	-142 ± 3
CC1[CH-][SH+][SiH2][SiH2]C1(C)Br	178 ± 3	108 ± 3
Br.C/C(C=S)=C(\C)[SiH2][SiH3]	187 ± 3	58 ± 3  (loss of hydrogen bromide)
Br.C=C([SiH2][SiH3])C(C)C=S	197 ± 3	87 ± 3  (loss of hydrogen bromide)
C/C=C\S.C=C(Br)[SiH2][SiH3]	207 ± 3	101 ± 3
C/C(Br)=[SiH]/[SiH3].C/C=C/S	224 ± 3	167 ± 3
C/C(=C\S)C(C)(Br)[SiH2][SiH3]	253 ± 3	-10 ± 3  ([1,3] hydrogen shift)